Calculated barriers (electronic energies, gas phase; from a machine-learned potential, ±0.6 kcal/mol)

Reactions of C=C(O)SCN(C)C

| product | barrier (kcal/mol) | kind |
|---|---|---|
| C=C=O.CN(C)CS | 49.7 | loss of ketene |
| CC(=O)SCN(C)C | 51.6 | [1,3] hydrogen shift |
| C#CSCN(C)C.O | 77.2 | loss of water |